Isomers by computed energy, kcal/mol (gas phase, no zero-point energy; best shapes found)

CC1=C(N)/C(=N/S)[C@@H](O)[C@@H]1Cl < C/C(=C(N)/C=N/S)C(Cl)C=O < CC1=C(N)[C@H](N=S)[C@@H](O)[C@@H]1Cl ≈ C[C@H](/C(N)=C/N=S)[C@@H](Cl)C=O < CC(=C=N)[C@@H](Cl)[C@H](O)/C=N/S < CC1=C([NH-])[C@H]([NH+]=S)[C@@H](O)[C@@H]1Cl < C[C@@]12C(=[NH2+])[C@@H]([C@@H](O)[C@@H]1Cl)N2[S-]
0, 19 ± 2, 24 ± 2, 24 ± 2, 36 ± 2, 37 ± 2, 46 ± 2

CC1(S)CCCOC1 < CC1(CCCO)CS1 ≈ CCC(=S)CCCO < C/C(=C/S)CCCO ≈ C/C(=C\CCO)CS < C=C(CS)CCCO
0, 10 ± 1, 10 ± 1, 13 ± 1, 13 ± 1, 15 ± 1

CC[C@H]1[C@H](C)CN(S)N1C < C=CC(CC)N(C)N(C)S < C=CC(CC)[NH+](C)N(C)[S-]
0, 22 ± 1, 40 ± 1

CC1(O)C=CCO1 < CC(=O)/C=C\CO < C/C(O)=C\C=C/O < C=C/C=C(/O)CO < C=C(O)/C=C\CO < OCC1C=C(O)C1 < C=C(O)CC1CO1 < O=C1CC1CCO
0, 4 ± 1, 8 ± 1, 13 ± 1, 15 ± 1, 22 ± 1, 24 ± 1, 30 ± 1

COC1(C)CC=C(C)C1=O < CO[C@]12CC[C@](C)(C1)C2=O < C=C(C/C=C(/C)C=O)OC
0, 17 ± 1, 22 ± 1

C=CO[C@H]1C(=C)SC[C@H]1O[SiH3] ≈ C=COC1=CCSCC1O[SiH3] < O=CCCC#CC(CS)O[SiH3] < C=C=C(OC=C)C(CS)O[SiH3]
0, 0, 14 ± 1, 33 ± 1